Calculated relative energies of isomers, kJ/mol (gas phase, electronic energies; best shapes found; ±2 kJ/mol)

C/C(F)=N/C1COC1  0
C/C=N/[C@@H]1OC[C@@H]1F  20
C[C@H](F)N1[C@H]2CO[C@H]21  113